[R]CN=C=S with hydroxyborane (addition): calculated barriers for 10 substituents R (electronic energies, gas phase; relative to separate molecules; lowest routes found; from a machine-learned potential, ±0.7 kcal/mol)

R = 2-oxopropyl: BO.CC(=O)CCN=C=S → CC(=O)CC/N=C/SBO

| R | barrier relative to R = H (kcal/mol) | reaction energy (kcal/mol) |
|---|---|---|
| fluoro | 0.5 | -36.5 |
| trifluoromethoxy | 0.5 | -34.5 |
| trimethylsilyl | 0.7 | -32.8 |
| cyclobutyl | 0.5 | -25.7 |
| 2-oxopropyl | -0.8 | -33.8 |
| aminomethyl | 1.2 | -25.0 |
| methyl | -0.1 | -33.2 |
| H | 0.0 | -33.6 |
| phenyl | -0.8 | -33.6 |
| dimethylphosphino | 0.7 | -31.6 |
(R = H: 21.4 kcal/mol)